Computed reactions, easiest found (electronic energies, gas phase; reactants and products apart; closed-shell steps only; machine-learned potential, ±3 kJ/mol)

CC1(S)CON1.CCC(Cl)C#N
1. CC[C@H](Cl)C(=N)S[C@]1(C)CON1; activation energy 211 kJ/mol   reaction energy -51 kJ/mol  (addition)


CCCC(O)OC(C)(C)CBr
1. CC(C)(O)CBr.CCCC=O; activation energy 189 kJ/mol   reaction energy 43 kJ/mol
2. CC(C)(O)CBr.CC/C=C/O; activation energy 277 kJ/mol   reaction energy 79 kJ/mol
3. CC/C=C/OC(C)(C)CBr.O; activation energy 277 kJ/mol   reaction energy 84 kJ/mol  (loss of water)
4. C=C(C)CBr.CCCC(O)O; activation energy 295 kJ/mol   reaction energy 69 kJ/mol
5. CC(C)(CBr)OC=O.CCC; activation energy 380 kJ/mol   reaction energy 7 kJ/mol


CC(C)(N)/N=C/ON
1. CC(C)(N)N(N)C=O; activation energy 206 kJ/mol   reaction energy -127 kJ/mol  ([1,3] shift of a group)